Calculated relative energies of isomers, kcal/mol (gas phase, no zero-point energy; best shapes found; machine-learned potential, ±0.6 kcal/mol)

C/C(=N\O)C(F)(F)F  0.0
C/C(=[NH+]\[O-])C(F)(F)F  10.0
CC(N=O)C(F)(F)F  15.9
CC1(F)N(O)C1(F)F  37.9
C=C([N-][OH2+])C(F)(F)F  65.5

CO/C(C=O)=C\OCC=N  0.0
COC(C=O)(C=O)C1CN1  3.3
[CH2-]/[NH+]=C\C(C=O)(C=O)OC  21.6

O/N=C(/CBr)c1cccs1  0.0
O=N/C(CBr)=C1/C=CCS1  24.9
O=N/C(CBr)=C1\CC=CS1  29.6
BrCC1=NOC12C=CCS2  31.3

N/C=C(/NO)C(=O)O  0.0
NC/C(=N/O)C(=O)O  1.4
NCC1=NOC1(O)O  26.5

C/C=C1/BC[SiH2]C1=N  0.0
C=CC1=C(N)B1C[SiH3]  11.5
CCC1=C2N[SiH2]CB12  13.6
CC1[SiH2]CB2C(N)=C21  20.7
C/C=C1\[C]NB1C[SiH3]  33.5
C/C=C1/B(C[SiH3])C1=N  43.9

COC/C(CN)=N/O  0.0
CO/C=C(\CN)NO  12.6
COCC(CN)N=O  16.8
COCC1(NO)CN1  21.2